Calculated relative energies of isomers, eV (gas phase, no zero-point energy; best shapes found; from a machine-learned potential, ±0.03 eV)

C[C@]1(CO)[SiH2]C=C[C@@H]1F < OC[C@]1(F)C=C[C@H]([SiH3])C1 < C=C1CO[C@H](C[SiH3])[C@H]1F < C=C(CO)C(F)/C=C\[SiH3] < C[C@]1([C@@H](F)/C=C\[SiH3])CO1 < OC[C@]12C[C@H]([SiH3])[C@H]1[C@H]2F
0.00, 0.09, 0.61, 1.12, 1.35, 1.57

---

C[C@H]1C[C@H](F)C(=S)[C@@H]1N < C[C@H]1C[C@H](F)C(=S)[C@H]1N < C=C(C)C(N)/C(S)=C/F
0.00, 0.05, 0.87

---

CC(=O)C(C)(C)C(C)CO < C[C@@H]1CO[C@@H](CO)C1(C)C < CC(CO)C(C)(C)CC=O < C[C@H](CO)C(C)(C)[C@@H]1CO1
0.00, 0.25, 0.45, 1.25

---

C=CC1CN1P(C)C < C=C[CH-][N+](=C)P(C)C < C=[C-]C1C[NH+]1P(C)C
0.00, 0.80, 2.87